Calculated reaction energies (gas phase, no zero-point energy; relative to separate molecules; products in contact; closed-shell steps only; ±0.5 kcal/mol)

Start: O=C1C=C(P)CC1
1. O=C1CCC(=P)C1; ΔE = +5.3 kcal/mol  ([1,3] hydrogen shift)
2. O=C1C=CC(P)C1; ΔE = +2.3 kcal/mol
3. OC1=CCC(P)=C1; ΔE = +13.1 kcal/mol  ([1,3] hydrogen shift)
4. OC1=C=C(P)CC1; ΔE = +59.5 kcal/mol  ([1,3] hydrogen shift)
5. OC1=CC(P)=CC1; ΔE = +13.0 kcal/mol  ([1,5] hydrogen shift)

Start: C=[N+](C)[O-].O=C=NCCl
1. CN1CN(CCl)C(=O)O1; ΔE = -34.2 kcal/mol  ([3+2] cycloaddition)
2. CN(CN=C=O)OCCl; ΔE = -17.6 kcal/mol
3. C=[N+](C)OCCl.N#C[O-]; ΔE = +38.2 kcal/mol  (substitution at carbon)

Start: CC(=O)NCN=C=O.CN=[N+]=[N-]
1. CC(=O)NCn1c(=O)nnn1C; ΔE = -11.1 kcal/mol  ([3+2] cycloaddition)